CC#CC(C)Cl with 5 partners: lowest calculated barriers found (gas phase, electronic energies; relative to the pair in contact; products in contact; from a machine-learned potential, ±0.6 kcal/mol)

| partner | products | barrier (kcal/mol) | reaction energy (kcal/mol) |
|---|---|---|---|
| hydroperoxide ion | C[C-]=C=C(C)Cl.OO | 3.2 | 1.3 |
| methoxymethyl cation | C=C=C(C[OH+]C)C(C)Cl | 4.8 | -18.5 |
| cyanomethanide | CC#N.C[C-]=C=C(C)Cl | 10.1 | 4.3 |
| acetaldehyde enolate | C=COC(C)=C=CC.[Cl-] | 12.7 | -24.4 |
| chloride | CC=C=C(C)Cl.[Cl-] | 23.6 | 0.7 |